Computed activation energies (gas phase, no zero-point energy; relative to separate molecules; machine-learned potential)

N=C(O)NN.NOC#CSBr

| product | barrier (kcal/mol) |
|---|---|
| NNC(=O)N/C(=C/SBr)ON | 5.8 ± 0.8 |

---

CCN=C=NC=O

| product | barrier (kcal/mol) |
|---|---|
| CC1N=C1/N=C\O | 49.6 ± 0.6 |
| C=C.N#CNC=O | 50.1 ± 0.5 |
| CCN=C=N.[C-]#[O+] | 63.0 ± 0.5 |
| CCO/C=N\C#N | 65.4 ± 0.5 |
| C=C.N=C=NC=O | 72.9 ± 0.5 |
| O=C/N=C\N1CC1 | 78.7 ± 2.1 |

---

CC1(O)C=C(Cl)BO1

| product | barrier (kcal/mol) |
|---|---|
| CC1=[O+][BH-](O)C(Cl)=C1 | 39.5 ± 0.6 |
| CC(=O)/C=C(/Cl)BO | 51.4 ± 0.6 |
| C[C@]12OB[C@H](Cl)[C@H]1O2 | 73.0 ± 0.6 |
| C=C(Cl)BOC(C)=O | 81.9 ± 0.6 |
| C.O=C1C=C(Cl)BO1 | 90.1 ± 0.6 |

---

CCC#CN(C)OC

| product | barrier (kcal/mol) |
|---|---|
| C=O.CCC=C=NC | 25.6 ± 0.6 |
| CC=C=C=NC.CO | 63.4 ± 0.6 |